Dissociation, calculated (gas phase, electronic energies; products in contact; machine-learned potential)

reaction energy, barrier in kJ/mol
CC(=O)NC(Cl)(Br)NN | CC(=O)N/C(Cl)=[NH+]/N.[Br-] | -20 ± 3 | 42 ± 3
CC(=O)NC(Cl)(Br)NN | CC(=O)N/C(Br)=[NH+]\N.[Cl-] | 4 ± 3 | 47 ± 3
CC(=O)OC([O-])(F)CC(F)F | CC(=O)[O-].O=C(F)CC(F)F | -9 ± 3 | 17 ± 3
CC(=O)NC(Cl)(Br)NN | CC(=O)N/C(Br)=[NH+]/N.[Cl-] | -9 ± 3 | 64 ± 3
C=C(C)C(N)(N)Cl | C=C(C)C(N)=[NH2+].[Cl-] | -56 ± 2 | 27 ± 2
O=C=NN=C=C1C=[C-][S+]=C1F | N#CC1=C[C][S+]=C1F.[N-]=C=O | -48 ± 9 | 35 ± 9